Lowest calculated barriers found (gas phase, no zero-point energy; relative to separate molecules; products apart, ions in contact; closed-shell steps only; from a machine-learned potential)

Reactions of B1CCC1.NCNC#CO
→ CCCBOC#CNCN: Ea = 12.8 ± 0.7 kcal/mol, ΔE -63.2 ± 0.7 kcal/mol
→ C=N.N=C=C[OH+][BH-]1CCC1: Ea = 27.6 ± 0.7 kcal/mol, ΔE -5.5 ± 0.7 kcal/mol

Reactions of CSC1C=CCC1.[CH2-][S+](C)C
→ C[S+](C)CC1C=CCC1.C[S-]: Ea = 25.5 ± 0.8 kcal/mol, ΔE -12.3 ± 0.8 kcal/mol

Reactions of CCN1O[SiH2]C1OC
→ CC/[N+](=C/OC)[SiH2][O-]: Ea = 27.0 ± 0.6 kcal/mol, ΔE -48.5 ± 0.6 kcal/mol

Reactions of CCC1=CCC(C)=CO1
→ C#CC.C=CC(=O)CC: Ea = 71.9 ± 0.4 kcal/mol, ΔE +42.8 ± 0.4 kcal/mol  (retro-[4+2] cycloaddition)
→ C#CCC.C=C(C)C=O: Ea = 72.4 ± 0.4 kcal/mol, ΔE +44.7 ± 0.4 kcal/mol  (retro-[4+2] cycloaddition)
→ C=C(C)/C=C\C(=O)CC: Ea = 107.1 ± 0.4 kcal/mol, ΔE +6.5 ± 0.4 kcal/mol